Easiest reactions found, calculated (gas phase, no zero-point energy; products apart)

{"reactant": "[BH3-]/[O+]=C(\\C)OC(=O)CCC=C", "reactions_kj_mol": [{"product": "BOC(C)OC(=O)CCC=C", "barrier": 65, "reaction_energy": -148, "error": 3, "type": "[1,3] hydrogen shift"}, {"product": "[BH3-]/[O+]=C(\\C)OC(=C)OCC=C", "barrier": 218, "reaction_energy": 109, "error": 3, "type": "[3,3] sigmatropic shift"}, {"product": "[BH3-]/[O+]=C(\\C)O/C(O)=C/CC=C", "barrier": 344, "reaction_energy": 64, "error": 3, "type": "[1,3] hydrogen shift"}]}

---

{"reactant": "CNC[C@H](C)O[C@@H](N)O", "reactions_kj_mol": [{"product": "CNCC(C)O.NC=O", "barrier": 148, "reaction_energy": -11, "error": 3}, {"product": "CNCC(C)OC=N.O", "barrier": 205, "reaction_energy": 36, "error": 3, "type": "loss of water"}]}

---

{"reactant": "CC/C(=C/C=O)NC", "reactions_kj_mol": [{"product": "CCC(/C=C\\O)=N\\C", "barrier": 33, "reaction_energy": 23, "error": 2, "type": "[1,5] hydrogen shift"}, {"product": "CCC1(/C=C\\O)CN1", "barrier": 281, "reaction_energy": 93, "error": 9}, {"product": "CCC(=C=CO)NC", "barrier": 309, "reaction_energy": 138, "error": 2, "type": "[1,3] hydrogen shift"}, {"product": "CCC(=N)/C=C\\OC", "barrier": 331, "reaction_energy": 85, "error": 2, "type": "[1,5] shift of a group"}]}